Calculated reactions (electronic energies, gas phase; relative to separate molecules; ±3 kJ/mol)

CN1[S:4][C:5]1=O.S[C:2]1([NH2:1])OC[O:3]1>>CN([SH:4])[C:5](=O)[O:3]CO[C:2](S)=[NH:1]
broken N1-H6, C2-O3, S4-C5; formed O3-C5, H6-S4
ΔE -213 kJ/mol; barrier 76 kJ/mol

CNC1=C[CH2:1]/[C:2]1=C\Cl>>CNC(C=[CH2:1])=[C:2]=CCl
broken C1-C2
ΔE 32 kJ/mol; barrier 177 kJ/mol

Cl/C=C1\C[CH:2]=C1N[CH3:1]>>Cl/C=C1\C[CH2:2][C-]1[NH+]=[CH2:1]
broken C1-H3; formed C2-H3
ΔE 94 kJ/mol; barrier 334 kJ/mol

CNC1=C[CH2:1]/C1=[CH:2]\Cl>>CNC1=C[CH:1]=C1[CH2:2]Cl
broken C1-H3; formed C2-H3
ΔE 132 kJ/mol; barrier 371 kJ/mol

CC(N=[CH2:2])=[O:3].CON1OP1C(=O)[CH2:1]Cl>>CON1OP1C(=O)[CH:1](Cl)[CH2:2]/N=C(/C)[OH:3]
broken C1-H4; formed C1-C2, H4-O3
ΔE -99 kJ/mol; barrier 160 kJ/mol

C/[CH:3]=[C:4]1/CN1N.F/[CH:2]=C(\CS)[NH2:1]>>C[C@H:3]([C@@H:2](F)C(CS)=[NH:1])[C@H:4]1CN1N
broken N1-H5; formed C2-C3, H5-C4
ΔE -161 kJ/mol; barrier 120 kJ/mol